Loss of hydrogen, calculated (gas phase, no zero-point energy; products apart, ions in contact; closed-shell steps only; ±0.02 eV)

(reaction energy, barrier; eV)
[BH3-][OH+]CC(=O)OC → BOCC(=O)OC.[H][H]: -0.42, 1.25
C[SiH2]CC(C)(F)OO → C[Si@H]1C[C@@](C)(F)OO1.[H][H]: -0.40, 1.77
N/C(O)=C1/CNCN1 → NC(=O)C1=CNCN1.[H][H]: +0.34, 2.18
C=C=C(O)NSC → C#CC(=O)NSC.[H][H]: +0.59, 2.49
N/C=C1\C[SiH]1O → N=CC1=C[SiH]1O.[H][H]: +1.36, 2.80
[BH3-][N+](=C)CCC=C → BN([CH])CCC=C.[H][H]: +2.59, 2.83
CC(Cl)(Br)BO → CC(Cl)(Br)B=O.[H][H]: +1.08, 2.84
CCC(CC)=C(C)N → C/C=C(/CC)C(C)=N.[H][H]: +1.30, 2.90
C=[NH+][BH-](C)C → C=[NH+][B-](=C)C.[H][H]: +1.44, 3.57
CC(C)(C)NCO → CC(C)(C)/N=C/O.[H][H]: +0.86, 4.29
O=[N+](O)CO → O=C[N+](=O)O.[H][H]: +1.73, 4.39
FC1(F)CCNC1 → FC1(F)CC=NC1.[H][H]: +1.17, 4.56